Calculated relative energies of isomers, kcal/mol (electronic energies, gas phase; best shapes found; from a machine-learned potential, ±0.6 kcal/mol)

isomer,energy
O=C(S)C/C=C/CF,0
CC(=S)O/C=C/CF,11
C=C(S)O/C=C/CF,26